Lowest calculated barriers found (gas phase, no zero-point energy; products apart; ±1.7 kJ/mol)

reaction, barrier, reaction energy (kJ/mol)
C#C[C@@H](C)O[C@@H](C)CC=C>>C=C=CC.C=CCC(C)=O  189  -4